Loss of methylamine, calculated barrier (gas phase, electronic energies; closed-shell steps only; from a machine-learned potential)

(barrier; kcal/mol)
- CCC(CCCN)NC → CC/C=C/CCN.CN: 70.5 ± 0.6
- CCC[C@@](C)(CN)[C@H](C)CO → CCC/C(C)=C(/C)CO.CN: 85.5 ± 2.2
- CN=C=C(N)CN → CN.CN=C=C=N: 121.2 ± 0.5
- CCNCOCN → CCNC=O.CN: 67.4 ± 0.5
- CN(C)[C@@](C)(Cl)[C@@](C)(S)CN → CC(=S)C(C)(Cl)N(C)C.CN: 70.4 ± 0.8
- CNC(C)C[SiH3] → C=CC[SiH3].CN: 70.2 ± 0.4